CCBr with 10 partners: lowest calculated barriers found (electronic energies, gas phase; relative to separate molecules; products apart, ions in contact; closed-shell steps only)

| partner | products | barrier (kcal/mol) | reaction energy (kcal/mol) |
|---|---|---|---|
| isoprene | CC(C)=CCC(C)Br | 53.9 ± 2.1 | -23.4 ± 0.6 |
| nitrone | CC(Br)CN(C)O | 44.0 ± 0.5 | -22.1 ± 0.5 |
| hydrogen cyanide | CC/N=C\Br | 64.4 ± 0.4 | -6.3 ± 0.3 |
| hydrogen peroxide | Br.CCOO | 50.2 ± 0.4 | +2.3 ± 0.4 |
| hydroxyborane | OBCCBr.[H][H] | 43.5 ± 0.4 | +3.2 ± 0.3 |
| nitric acid | CCO[N+](=O)O.[Br-] | 62.3 ± 2.1 | +53.3 ± 2.1 |
| hydrazoic acid | Br.CCN=[N+]=[N-] | 53.3 ± 0.4 | +2.3 ± 0.5 |
| methyl hydroperoxide | Br.CCOOC | 49.6 ± 0.5 | +2.0 ± 0.5 |
| formonitrile oxide | C=C.O/N=C\Br | 44.2 ± 0.8 | -3.8 ± 0.4 |
| methylborane | CBCCBr.[H][H] | 22.8 ± 0.3 | +2.4 ± 0.3 |